Easiest reactions found, calculated (gas phase, no zero-point energy; reactants and products apart; from a machine-learned potential)

reaction, barrier, reaction energy (kcal/mol)
C[C@H](CBr)C[C@@H]1NO1 >> CC(CBr)CC(N)=O  39 ± 2  -70 ± 1
C[C@H](CBr)C[C@@H]1NO1 >> CC(CBr)CNC=O  39 ± 2  -61 ± 1
C[C@H](CBr)C[C@@H]1NO1 >> Br.C=C(C)CC1NO1  61 ± 1  20 ± 1
C[C@H](CBr)C[C@@H]1NO1 >> CC(/C=C\NO)CBr  69 ± 1  -4 ± 1
C=CC(C)/N=N\C(=C)C >> C=C/C(C)=N\N=C(C)C  33 ± 1  -26 ± 1
C=CC(C)/N=N\C(=C)C >> C=CC(C)N1CC(C)=N1  43 ± 1  -4 ± 1
C=CC(C)/N=N\C(=C)C >> C=C/C(C)=N\N1CC1C  48 ± 1  -3 ± 1
C=CC(C)/N=N\C(=C)C >> C=C/C=N/N=C(/C)CC  66 ± 1  -24 ± 1
C=COCBO.S=C1NC1Br >> C[C@H](OCBO)SC1=N[C@@H]1Br  16 ± 1  -25 ± 1
C=COCBO.S=C1NC1Br >> OBCOCCSC1=NC1Br  33 ± 1  -22 ± 1
C=COCBO.S=C1NC1Br >> C=COCBOC(=S)C(N)Br  40 ± 1  -34 ± 1
C=COCBO.S=C1NC1Br >> OBCOCCN1C(=S)C1Br  53 ± 1  -17 ± 1
BCOBN.Cc1cn(C)nc1C >> CC1=NN(C)[C@H](BCOBN)[C@H]1C  13 ± 1  -3 ± 1
BCOBN.Cc1cn(C)nc1C >> BCOBNc1nn(C)cc1C.C  110 ± 1  3 ± 1
CCOC(=N)Br.O=NC1NOO1 >> CCOC(N)(Br)O/N=C1\NOO1  30 ± 1  -34 ± 1
CCN/C(CC)=C(/C)C=S >> CC/N=C(CC)/C(C)=C\S  11 ± 1  10 ± 1
CCN/C(CC)=C(/C)C=S >> C.C=N/C(CC)=C(/C)C=S  96 ± 2  27 ± 1
CCN/C(CC)=C(/C)C=S >> CC.CCN=C=C(C)C=S  107 ± 1  32 ± 1
CC(NS)OO.O=CC1=CNC1 >> C[C@H](NS)OO[C@H]1NC[C@@H]1C=O  35 ± 1  -23 ± 1
CC(NS)OO.O=CC1=CNC1 >> O/C=C1/CN[C@H]1C[C@H](NS)OO  49 ± 1  -15 ± 1
CC1CC(=N)S1.N=CC1=C(N)C1 >> C[C@H]1C[C@@](N)([C@]2(C=N)CC2=N)S1  30 ± 1  -25 ± 1